Computed reactions, easiest found (gas phase, no zero-point energy; reactants and products apart; closed-shell steps only)

# C=NC1NCC1=C

| product | barrier (kcal/mol) | reaction energy (kcal/mol) |
|---|---|---|
| C#CCN/C=N/C | 57 ± 1 | -1 ± 1 |
| C=C1C=NC1.C=N | 62 ± 1 | 19 ± 1 |
| C=NCC1=CNC1 | 65 ± 1 | 6 ± 1 |
| C1=C2CCNC2N1 | 69 ± 1 | 2 ± 1 |

# CN1C=C/C(=C/N)C1

| product | barrier (kcal/mol) | reaction energy (kcal/mol) |
|---|---|---|
| C=C1[C@@H](/C=N\C)[C@H]1N | 65 ± 2 | 37 ± 1 |
| CN1C=CC(C=N)C1 | 72 ± 1 | 3 ± 1 |
| CN1CC=C(C=N)C1 | 97 ± 1 | 4 ± 1 |

# CC1(C)C(=S)CCC1CBr

| product | barrier (kcal/mol) | reaction energy (kcal/mol) |
|---|---|---|
| CC1(C)C(S)=CCC1CBr | 56 ± 1 | 4 ± 1 |
| Br.C=C1CCC(=S)C1(C)C | 57 ± 1 | 20 ± 1 |
| CC1(C)CC(Br)CCC1=S | 71 ± 1 | -3 ± 1 |
| C=C(C)C(CBr)CCC=S | 72 ± 1 | 25 ± 1 |

# C=C(O)P(NN)C(C)(O)F

| product | barrier (kcal/mol) | reaction energy (kcal/mol) |
|---|---|---|
| C/C(O)=[P+](\N[NH-])C(C)(O)F | 39 ± 1 | 35 ± 1 |
| C=C(O)/P(=[NH+]\N)=C(\C)[O-].F | 39 ± 1 | 1 ± 1 |
| C=C(O)/P(=[NH+]/N)=C(\C)[O-].F | 45 ± 1 | 5 ± 1 |
| CC(=O)P(NN)C(C)(O)F | 55 ± 1 | -13 ± 1 |
| C.C=C(O)/P(=[NH+]/N)=C(/[O-])F | 89 ± 1 | 4 ± 1 |

# NCB(O)C=O.On1o[nH]snc(F)c1=S

| product | barrier (kcal/mol) | reaction energy (kcal/mol) |
|---|---|---|
| C=O.NCB(O)On1o[nH]snc(F)c1=S | 40 ± 1 | -18 ± 1 |
| NCB(C=O)OC1(F)NSNON(O)C1=S | 54 ± 1 | -3 ± 1 |

# C=C(CC(C)O)NOC#CF

| product | barrier (kcal/mol) | reaction energy (kcal/mol) |
|---|---|---|
| CC(O)CC(=N)CC(F)=C=O | 9 ± 1 | -83 ± 1 |